Lowest calculated barriers found (gas phase, no zero-point energy; reactants and products apart; closed-shell steps only)

From O=C(O)CC1C[NH+]1[B-](F)(F)F
1. O=C(O)CC(CF)NB(F)F; ΔE 8.3 ± 0.8 kcal/mol, activation energy 56.9 ± 0.8 kcal/mol
2. C/[N+](=C\CC(=O)O)[B-](F)(F)F; ΔE -8.4 ± 0.8 kcal/mol, activation energy 67.2 ± 0.8 kcal/mol
3. CC1C[NH+]1[B-](F)(F)F.O=C=O; ΔE -7.7 ± 0.8 kcal/mol, activation energy 76.8 ± 0.8 kcal/mol  (loss of carbon dioxide)
4. FB(F)F.NC/C=C/C(=O)O; ΔE 14.0 ± 0.8 kcal/mol, activation energy 79.5 ± 0.8 kcal/mol
5. CC(=O)O.F[B-](F)(F)[N+]1=CC1; ΔE 45.0 ± 0.8 kcal/mol, activation energy 105.4 ± 0.8 kcal/mol  (loss of acetic acid)


From CCC([SiH3])(Cl)/C(C)=C(\C)F
1. CCC([SiH2]Cl)/C(C)=C(\C)F; ΔE -41.8 ± 0.7 kcal/mol, activation energy 34.5 ± 0.7 kcal/mol
2. C/C=C([SiH3])/C(C)=C(\C)F.Cl; ΔE 10.8 ± 0.7 kcal/mol, activation energy 43.1 ± 0.7 kcal/mol  (loss of hydrogen chloride)
3. C/C=C([SiH3])\C(C)=C(/C)F.Cl; ΔE 9.0 ± 0.7 kcal/mol, activation energy 45.3 ± 0.7 kcal/mol  (loss of hydrogen chloride)
4. CC[C@]1(Cl)[SiH2][C@]1(C)[C@H](C)F; ΔE 8.8 ± 0.7 kcal/mol, activation energy 55.2 ± 0.8 kcal/mol
5. CCC(=[SiH2])/C(C)=C(\C)F.Cl; ΔE 29.5 ± 0.7 kcal/mol, activation energy 55.9 ± 0.7 kcal/mol  (loss of hydrogen chloride)
6. C/C(=C(/[SiH3])Cl)C(C)F.C=C; ΔE 21.9 ± 0.7 kcal/mol, activation energy 60.2 ± 0.7 kcal/mol  (loss of ethylene)
7. C=C=C(C)C([SiH3])(Cl)CC.F; ΔE 22.2 ± 0.7 kcal/mol, activation energy 68.4 ± 0.7 kcal/mol  (loss of hydrogen fluoride)


From C=CCC(O)(CC(=C)C)OC
1. C=C(C)C.C=CCC(=O)OC; ΔE -3.8 ± 0.4 kcal/mol, activation energy 43.0 ± 0.4 kcal/mol
2. C=C[C@H]1C(C)(C)C[C@@]1(O)OC; ΔE -1.1 ± 0.4 kcal/mol, activation energy 62.9 ± 2.0 kcal/mol


From C=C(OC)SS.NON1OS1
1. COC(C)(NON1OS1)SS; ΔE -22.6 ± 0.8 kcal/mol, activation energy 49.7 ± 0.8 kcal/mol  (addition)


From C#CC1=C(C)N1.S=C1[BH-]2[NH2+]C21
1. CC1=[NH+]C1=C=C[BH-]1[NH2+]C=C1[S-]; ΔE -19.4 ± 2.4 kcal/mol, activation energy 1.2 ± 0.8 kcal/mol


From COC(O)(CF)c1ccc(F)cc1
1. CO.O=C(CF)c1ccc(F)cc1; ΔE 13.4 ± 0.9 kcal/mol, activation energy 44.1 ± 0.9 kcal/mol  (loss of methanol)
2. CO.O/C(=C\F)c1ccc(F)cc1; ΔE 22.2 ± 0.9 kcal/mol, activation energy 70.6 ± 0.9 kcal/mol  (loss of methanol)
3. COC(=O)CF.Fc1ccccc1; ΔE 3.2 ± 0.9 kcal/mol, activation energy 80.5 ± 0.9 kcal/mol
4. CF.COC(=O)c1ccc(F)cc1; ΔE -2.1 ± 0.9 kcal/mol, activation energy 87.6 ± 2.2 kcal/mol  (loss of fluoromethane)


From COC(O)(C#N)CC1CCC1
1. COC(=O)CC1CCC1.[C-]#[NH+]; ΔE 11.4 ± 0.8 kcal/mol, activation energy 42.0 ± 0.8 kcal/mol
2. CO.N#CC(=O)CC1CCC1; ΔE 12.1 ± 0.8 kcal/mol, activation energy 44.0 ± 0.8 kcal/mol  (loss of methanol)
3. C#N.COC(=O)CC1CCC1; ΔE -3.8 ± 0.8 kcal/mol, activation energy 44.9 ± 0.8 kcal/mol  (loss of hydrogen cyanide)
4. C=O.N=C=C(O)CC1CCC1; ΔE 44.5 ± 0.8 kcal/mol, activation energy 62.5 ± 0.8 kcal/mol  (loss of formaldehyde)


From COC(O)(CC=O)N(C)C
1. CN(C)C(=O)CC=O.CO; ΔE -1.9 ± 0.7 kcal/mol, activation energy 33.7 ± 0.7 kcal/mol  (loss of methanol)
2. CNC.COC(=O)CC=O; ΔE 0.2 ± 0.7 kcal/mol, activation energy 37.5 ± 0.7 kcal/mol  (loss of dimethylamine)
3. CC=O.COC(=O)N(C)C; ΔE -12.4 ± 0.7 kcal/mol, activation energy 44.1 ± 0.7 kcal/mol  (loss of acetaldehyde)
4. CN(C)/C(O)=C\C=O.CO; ΔE 13.3 ± 0.7 kcal/mol, activation energy 60.1 ± 0.7 kcal/mol  (loss of methanol)